Calculated barriers (gas phase, no zero-point energy; relative to separate molecules; closed-shell steps only; machine-learned potential)

C/C(N)=C/CS.C=NC(C)(N)F
- C/C(=C/CS)NCNC(C)(N)F: Ea = 39.0 ± 0.8 kcal/mol  (addition)
- CC(=N)[C@H](CS)N(C)[C@@](C)(N)F: Ea = 53.1 ± 0.8 kcal/mol  (addition)

C=COC(=O)C(C)(Cl)OCS
- C=CO[C@]1(O)SCO[C@@]1(C)Cl: Ea = 42.5 ± 0.8 kcal/mol
- C=COC(=O)C(C)(O)Cl.C=S: Ea = 44.4 ± 0.8 kcal/mol
- CC(Cl)(OCS)C(=O)CC=O: Ea = 55.5 ± 0.8 kcal/mol  ([1,3] shift of a group)
- C#C.CC(Cl)(OCS)C(=O)O: Ea = 60.8 ± 0.8 kcal/mol  (loss of acetylene)

CCC(C)(F)OCC#N
- C/C=C(\C)OCC#N.F: Ea = 55.9 ± 0.6 kcal/mol  (loss of hydrogen fluoride)
- C=C(F)CC.N#CCO: Ea = 71.0 ± 0.6 kcal/mol
- C/C=C(/C)F.N#CCO: Ea = 71.5 ± 0.6 kcal/mol
- CCC(C)=O.N#CCF: Ea = 82.8 ± 0.7 kcal/mol

O=CC1=C(CF)ONOC1
- C=C(C=O)C(=O)CF.N=O: Ea = 18.2 ± 0.8 kcal/mol  (retro-[4+2] cycloaddition)
- O/C=C1/CONO/C1=C\F: Ea = 35.6 ± 0.7 kcal/mol  ([1,5] hydrogen shift)
- N=O.O=C(CF)C1=COC1: Ea = 48.2 ± 0.8 kcal/mol
- NO/C=C(/C=O)C(=O)CF: Ea = 52.9 ± 2.1 kcal/mol